Calculated reactions (electronic energies, gas phase; relative to separate molecules; closed-shell steps only)

# CNCC(F)C1=NNCC1
  CNCC(F)C1=CC[NH2+][N-]1   activation energy 60.0 ± 0.7 kcal/mol  (hydrogen shift)
  C=[NH+][N-]C(=C)C(F)CNC   activation energy 69.1 ± 0.8 kcal/mol  (ring opening)

# N/C(Cl)=C(\F)Cl.N[C@@H]1C(=O)[C@H]1N
  N[C@H]1[C@H](N)C1(O)N/C(Cl)=C(\F)Cl   activation energy 21.2 ± 0.9 kcal/mol  (addition)
  N=C(Cl)[C@@](F)(Cl)OC1[C@@H](N)[C@@H]1N   activation energy 37.5 ± 0.8 kcal/mol  (addition)
  NC1=C(O[C@@](F)(Cl)[C@@H](N)Cl)[C@H]1N   activation energy 44.9 ± 0.9 kcal/mol  (addition)

# C[C@@]12CO[C@@H]1[SiH2]C2
  C[C@]12C[SiH2]O[C@H]1C2   activation energy 57.5 ± 2.1 kcal/mol

# CC1CC=NC1.S=NC1OCO1
  C[C@@H]1C=N[C@H](SNC2OCO2)C1   activation energy 12.2 ± 2.2 kcal/mol  (addition)

# C=CSCC#CC
  C=C=C(C)CC=S   activation energy 25.2 ± 0.5 kcal/mol  ([3,3] sigmatropic shift)
  C=C=CC.C=C=S   activation energy 47.5 ± 0.5 kcal/mol
  CC1=C=CSC1C   activation energy 72.8 ± 2.1 kcal/mol

# C=C=C(O)C(CF)CON
  C=CC(=O)C(CF)CON   activation energy 48.9 ± 0.7 kcal/mol  ([1,3] hydrogen shift)
  CC#CO.NO/C=C/CF   activation energy 58.7 ± 0.7 kcal/mol
  CC#CO.NOC/C=C/F   activation energy 62.0 ± 0.7 kcal/mol
  C=C=C=C(CF)CON.O   activation energy 79.0 ± 0.7 kcal/mol  (loss of water)
  C=C=C=O.NOCCCF   activation energy 97.8 ± 0.7 kcal/mol
  NOC[C@@H]1C(O)=CC[C@H]1F   activation energy 99.5 ± 0.7 kcal/mol

# C[C@@H]1N=C2CON[C@@H]21
  C/C=N\C1=CNOC1   activation energy 25.7 ± 0.6 kcal/mol  (ring opening)
  C=O.[C-]#[N+]C(C)C=N   activation energy 28.0 ± 0.6 kcal/mol  (loss of formaldehyde)
  C/C=N\C1(C=N)CO1   activation energy 38.0 ± 2.1 kcal/mol

# BrC1CO1.CB(O)C(C)=O
  CB(OC(Br)CO)C(C)=O   activation energy 31.2 ± 0.7 kcal/mol